Easiest reactions found, calculated (gas phase, no zero-point energy; reactants and products apart; closed-shell steps only)

reaction, barrier, reaction energy (kJ/mol)
CC(C)C/C(C=C=O)=C/F>>CC(C)CC1=CC(=O)C1F,170 ± 3,+7 ± 3
CC(C)C/C(C=C=O)=C/F>>CC1(C)C/C(=C/F)CC1=O,267 ± 3,-81 ± 3
CC(C)C/C(C=C=O)=C/F>>CC(C)C[C@]12C(=O)[C@H]1[C@H]2F,296 ± 3,+89 ± 3
CC(N)(F)N=C=O>>C/C(N)=N\C(=O)F,105 ± 2,-22 ± 2
CC(N)(F)N=C=O>>CC(=N)F.N#CO,146 ± 2,+157 ± 2
CC(N)(F)N=C=O>>CC(=N)N=C=O.F,176 ± 2,+51 ± 2
C#CC(N=N)=C(C)C>>C=C=C=C(C)C.N#N,62 ± 2,-180 ± 2
C#CC(N=N)=C(C)C>>C#C/C(=N/N)C(=C)C,122 ± 2,-2 ± 2
C#CC(N=N)=C(C)C>>C=C=C(N=N)C(=C)C,212 ± 2,+17 ± 2
OC/N=C1\O[C@@H]2C[C@@]1(Br)C2>>C=O.N=C1O[C@@H]2C[C@@]1(Br)C2,203 ± 3,+67 ± 3
OC/N=C1\O[C@@H]2C[C@@]1(Br)C2>>C=CO/C(=N\CO)C(=C)Br,252 ± 9,+46 ± 3
OC/N=C1\O[C@@H]2C[C@@]1(Br)C2>>CC1CC(Br)=C(/N=C/O)O1,275 ± 9,-95 ± 3
OC/N=C1\O[C@@H]2C[C@@]1(Br)C2>>CC1CC(Br)=C(/N=C\O)O1,318 ± 9,-94 ± 3
CO/C(CS)=N/C(C)Cl>>C/C=N/C(=C\S)OC.Cl,165 ± 3,+97 ± 3
CO/C(CS)=N/C(C)Cl>>CO[C@]1(N[C@@H](C)Cl)CS1,220 ± 3,+36 ± 3
CO/C(CS)=N/C(C)Cl>>C=C(/N=C(/C)Cl)OC.S,276 ± 3,+100 ± 3
CO/C(CS)=N/C(C)Cl>>C=C(/N=C(\C)Cl)OC.S,282 ± 3,+110 ± 3
CO/C(CS)=N/C(C)Cl>>C=S.CO/C=N/C(C)Cl,375 ± 3,+118 ± 3
C#CC(C)(O)Br.O=C1N/C1=C/F>>C=C([C@H](F)C1=NC1=O)[C@](C)(O)Br,77 ± 4,-229 ± 4
C#CC(C)(O)Br.O=C1N/C1=C/F>>C=C(N1C(=O)/C1=C\F)C(C)(O)Br,178 ± 4,-185 ± 4
CC#CC1C[S+]1[BH2-]C(F)C(C)N>>CC#C[C@H](C)SB[C@H](F)[C@@H](C)N,197 ± 4,-129 ± 4
CC(C)C(=S)S[SiH3]>>CC(C)[C]S[SiH2]S,238 ± 2,+153 ± 2
CC(C)C(=S)S[SiH3]>>CC(C)=C(S)S[SiH3],262 ± 2,+36 ± 2
CC(C)C(=S)S[SiH3]>>CC(C)=C=S.[SiH3]S,264 ± 2,+130 ± 2